Substituent effects on [R]c1ccc(C)[nH]1 ([1,5] hydrogen shift), computed (electronic energies, gas phase; lowest routes found; ±0.6 kcal/mol)

R = hydroxymethyl: Cc1ccc(CO)[nH]1 → CC1C=CC(CO)=N1

barrier, kcal/mol
COc1ccc(C)[nH]1 → COC1=NC(C)C=C1: 47.4
CC(=O)Oc1ccc(C)[nH]1 → CC(=O)OC1=NC(C)C=C1: 48.0
Cc1ccc[nH]1 → CC1C=CC=N1: 48.7
Cc1ccc(CF)[nH]1 → CC1C=CC(CF)=N1: 48.9
Cc1ccc(C(F)(F)F)[nH]1 → CC1C=CC(C(F)(F)F)=N1: 49.8
Cc1ccc(CO)[nH]1 → CC1C=CC(CO)=N1: 50.2